Calculated reaction path (gas phase, electronic energies; from a machine-learned potential, ±0.7 kcal/mol)

CC(=O)OCC(=O)Cl.O=[N+]=O → CC1=[O+]C(=O)CO1.O=[N+]([O-])Cl

Start (Å)
C 0.54 0.57 1.51
C 1.44 -0.21 0.58
O 2.41 0.21 0.03
Cl 0.99 -1.92 0.40
O -0.83 0.30 1.33
C -1.25 0.40 0.05
C -2.72 0.25 -0.07
O -0.46 0.57 -0.85
H 0.76 1.63 1.34
H 0.78 0.30 2.54
H -3.02 0.33 -1.11
H -3.02 -0.71 0.33
H -3.21 1.03 0.52
O 1.59 -0.18 -2.54
N 2.51 -0.75 -2.26
O 3.44 -1.33 -2.01

Saddle point (Å), 12.3 kcal/mol above the start
C 0.59 0.74 1.49
C 1.43 0.34 0.32
O 2.36 0.69 -0.26
Cl 1.00 -1.73 0.03
O -0.76 0.39 1.33
C -1.21 0.60 0.07
C -2.68 0.44 -0.06
O -0.42 0.88 -0.80
H 0.71 1.82 1.58
H 0.97 0.23 2.37
H -2.97 0.53 -1.10
H -2.97 -0.53 0.34
H -3.18 1.20 0.54
O 1.56 -1.27 -2.67
N 2.25 -1.70 -1.86
O 3.28 -2.12 -1.55

Product (Å), -7.1 kcal/mol from the start
C 0.61 1.32 1.37
C 1.10 1.35 -0.06
O 2.09 1.62 -0.59
Cl 0.70 -2.06 0.58
O -0.75 0.86 1.25
C -1.03 0.65 0.01
C -2.33 0.12 -0.39
O -0.10 0.91 -0.83
H 0.61 2.32 1.81
H 1.17 0.61 1.97
H -2.62 0.56 -1.34
H -2.20 -0.96 -0.53
H -3.06 0.29 0.39
O 1.85 -1.33 -1.67
N 1.76 -2.33 -1.03
O 2.15 -3.43 -1.14

Changing bonds at start, saddle and product (Å; atoms numbered as listed): C2-Cl4 1.77, 2.13, 3.50; C2-O8 2.50, 2.23, 1.50; Cl4-N15 3.28, 2.27, 1.94


NC#C/C=N/C/C=C/N → N=C=C=CNC/C=C/N ([1,5] hydrogen shift)

Start (Å)
N -3.02 1.08 -3.45
C -1.92 1.03 -2.67
C -0.96 0.92 -1.94
C 0.21 0.81 -1.13
N 0.17 0.90 0.14
C 1.44 0.77 0.83
C 1.46 -0.43 1.74
C 0.47 -1.31 1.84
N 0.42 -2.37 2.75
H -3.78 1.61 -3.07
H -2.85 1.30 -4.42
H 1.14 0.65 -1.67
H 1.58 1.67 1.42
H 2.27 0.71 0.11
H 2.35 -0.54 2.36
H -0.42 -1.19 1.24
H -0.07 -3.18 2.40
H 1.31 -2.63 3.13

Saddle point (Å), 43.2 kcal/mol above the start
N -1.81 1.04 -2.00
C -0.91 0.65 -2.85
C 0.23 0.11 -2.95
C 1.01 0.37 -1.76
N 0.35 0.71 -0.70
C 1.00 0.87 0.58
C 0.55 -0.17 1.57
C -0.32 -1.14 1.30
N -0.83 -2.05 2.22
H -0.97 0.99 -1.07
H -2.34 1.87 -2.21
H 2.09 0.26 -1.73
H 0.77 1.86 0.96
H 2.09 0.82 0.45
H 0.95 -0.07 2.58
H -0.73 -1.24 0.30
H -1.06 -2.95 1.83
H -0.29 -2.14 3.07

Product (Å), -1.7 kcal/mol from the start
N -2.76 0.88 -3.65
C -1.79 0.89 -2.87
C -0.95 0.97 -1.93
C 0.14 0.94 -1.16
N 0.22 1.38 0.12
C 1.30 0.95 0.99
C 1.11 -0.41 1.59
C 0.07 -1.21 1.33
N -0.18 -2.43 1.93
H -0.65 1.63 0.56
H -2.54 0.53 -4.58
H 1.08 0.56 -1.55
H 1.41 1.70 1.78
H 2.22 0.99 0.40
H 1.88 -0.74 2.28
H -0.70 -0.89 0.64
H -0.68 -3.09 1.36
H 0.61 -2.86 2.38

Changing bonds at start, saddle and product (Å; atoms numbered as listed): N1-H10 1.01, 1.25, 4.77; N5-H10 5.14, 1.40, 1.01